Calculated reactions (gas phase, no zero-point energy; relative to the pair in contact; ±0.8 kcal/mol)

reaction, barrier (kcal/mol)
COC(=O)COP(=O)(OC)OC.O=[N+]=O>>C=[O+]P(=O)(OC)OCC(=O)OC.O=NO,45
COC(=O)COP(=O)(OC)OC.O=[N+]=O>>CO/C(O)=C\O[P+](OC)(OC)O[N+](=O)[O-],67
COP(=O)(OC)OC.O=[N+]=O>>CO[P+](OC)(OC)OON=O,30
COP(=O)(OC)OC.O=[N+]=O>>COP(=O)(OC)[O+](C)[O-].N#[O+],53
COP(=O)(OC)OC.O=[N+]=O>>CO[N+](=O)OP(=O)(OC)OC,60
COP(=O)(OC)OC.O=[N+]=O>>CO[P+]1(OC)CO1.O=[N+]([O-])O,75